[R]C1CS1 with hydroxyborane: calculated barriers for 12 substituents R (gas phase, electronic energies; relative to separate molecules; lowest routes found; ±0.6 kcal/mol)

R = chloro: BO.ClC1CS1 → OBSCCCl

R,barrier / kcal/mol,reaction energy / kcal/mol
hydroxy,27,-47
mercapto,28,-51
phenoxy,31,-46
4-aminophenyl,32,-47
2-furyl,32,-49
trifluoromethoxy,36,-50
allyl,38,-46
chloro,41,-51
fluoro,42,-49
fluoromethyl,43,-47
hydroxymethyl,43,-44
trifluoromethyl,47,-50